Calculated reactions (gas phase, electronic energies; reactants and products apart)

O=[C:1]=C(CCF)[NH:2][SH:3]>>O=[C:1](C(CCF)=[NH:2])[SH:3]
broken N2–S3; formed C1–S3
ΔE = -34 ± 1 kcal/mol   barrier 39 ± 2 kcal/mol

O=[C:1]=[C:2](CCF)N[SH:3]>>O=[C:1]1[CH:2](CCF)N[S:3]1
broken S3–H4; formed C1–S3, C2–H4
ΔE = -21 ± 1 kcal/mol   barrier 46 ± 1 kcal/mol

O=[C:1]=[C:2](C[CH2:3][F:4])NS>>O=[C:1]([C:2]1(NS)C[CH2:3]1)[F:4]
broken C3–F4; formed C1–F4, C2–C3
ΔE = -22 ± 1 kcal/mol   barrier 50 ± 1 kcal/mol

* * *

CC[C@@H]([SiH3])[C@@H:1]([OH:2])[Br:3]>>CCC([SiH3])[CH:1]=[O:2].[BrH:3]
broken C1–Br3, O2–H4; formed Br3–H4
ΔE = 11 ± 1 kcal/mol   barrier 21 ± 1 kcal/mol

CC[C@@H:1]([SiH3:2])[C@@H:3](O)[Br:4]>>CC/[CH:1]=[CH:3]\O.[SiH3:2][Br:4]
broken C1–Si2, C3–Br4; formed Si2–Br4
ΔE = -3 ± 1 kcal/mol   barrier 34 ± 1 kcal/mol

CC[C@@H:1]([SiH3])[C@H:2](Br)[OH:3]>>CC/[C:1]([SiH3])=[CH:2]/Br.[OH2:3]
broken C1–H4, C2–O3; formed O3–H4
ΔE = 15 ± 1 kcal/mol   barrier 74 ± 1 kcal/mol

CC[C@@H:1]([SiH3])[C@H:2](Br)[OH:3]>>Br[CH:2]=[O:3].CC[CH2:1][SiH3]
broken C1–C2, O3–H4; formed C1–H4
ΔE = 13 ± 1 kcal/mol   barrier 87 ± 1 kcal/mol

* * *

C[C:1](CC1CO1)=[O:2].C[NH:3]C>>C[C@@:1](C[C@@H]1CO1)([OH:2])[N:3](C)C
broken N3–H4; formed C1–N3, O2–H4
ΔE = -11 ± 1 kcal/mol   barrier 29 ± 1 kcal/mol

CC(=O)CC1[CH2:1][O:2]1.C[NH:3]C>>CC(=O)CC([CH2:1][N:3](C)C)[OH:2]
broken C1–O2, N3–H4; formed C1–N3, O2–H4
ΔE = -35 ± 1 kcal/mol   barrier 40 ± 1 kcal/mol

C[NH:3]C.O=[C:1](CC1CO1)[CH3:2]>>C[N:3](C)[C:1](=O)CC1CO1.[CH4:2]
broken C1–C2, N3–H4; formed C1–N3, C2–H4
ΔE = -17 ± 1 kcal/mol   barrier 65 ± 1 kcal/mol

CC(=O)C[CH:2]1O[CH2:1]1.C[NH:3]C>>CC(=O)C[CH2:2]O[CH2:1][N:3](C)C
broken C1–C2, N3–H4; formed C1–N3, C2–H4
ΔE = -27 ± 1 kcal/mol   barrier 74 ± 1 kcal/mol